Lowest calculated barriers found (gas phase, electronic energies; reactants and products apart; closed-shell steps only)

C=CC#COCNC
  C=CC=C=O.C=NC   energy change -13.0 ± 0.6 kcal/mol, activation energy 14.7 ± 0.6 kcal/mol
  C=CC(=C=O)CNC   energy change -32.3 ± 0.6 kcal/mol, activation energy 29.1 ± 0.6 kcal/mol  ([1,3] shift of a group)

---

CC(O)=C=C(CO)C(O)O
  CC(O)=C=C(C=O)CO.O   energy change 8.1 ± 0.4 kcal/mol, activation energy 48.4 ± 0.4 kcal/mol  (loss of water)
  CC(=O)/C=C(/CO)C(O)O   energy change -25.0 ± 0.4 kcal/mol, activation energy 50.4 ± 0.4 kcal/mol  ([1,3] hydrogen shift)
  C=O.CC(O)C#CC(O)O   energy change 29.0 ± 0.4 kcal/mol, activation energy 53.5 ± 0.4 kcal/mol  (loss of formaldehyde)
  CC(O)C1=C(C(O)O)CO1   energy change 2.7 ± 0.4 kcal/mol, activation energy 86.7 ± 0.6 kcal/mol
  C.O=C=C=C(CO)C(O)O   energy change 14.9 ± 0.4 kcal/mol, activation energy 94.7 ± 0.4 kcal/mol  (loss of methane)

---

C/C=C(S)/C(C=S)=N/C
  C/C=C([S-])/C(C=S)=[NH+]/C   energy change 5.0 ± 0.6 kcal/mol, activation energy 10.1 ± 0.6 kcal/mol  ([1,4] hydrogen shift)
  C=NC(=C\S)/C(S)=C/C   energy change 0.5 ± 0.7 kcal/mol, activation energy 28.9 ± 0.7 kcal/mol  ([1,5] hydrogen shift)
  C=C/C(S)=C(/C=S)NC   energy change -3.3 ± 0.7 kcal/mol, activation energy 65.7 ± 0.6 kcal/mol  ([1,5] hydrogen shift)

---

C[Si]1(C(S)(Cl)OC#N)CC1
  C[Si@@]1(OC#N)CC[C@@]1(S)Cl   energy change -58.6 ± 0.7 kcal/mol, activation energy 14.9 ± 0.7 kcal/mol
  C[Si]1(C(=S)Cl)CC1.N=C=O   energy change -21.1 ± 0.7 kcal/mol, activation energy 17.0 ± 0.7 kcal/mol  (loss of isocyanic acid)
  C[Si@@]1(N=C=O)CC[C@@]1(S)Cl   energy change -81.8 ± 0.7 kcal/mol, activation energy 19.9 ± 0.7 kcal/mol
  C[Si]1(C(=S)OC#N)CC1.Cl   energy change 4.0 ± 0.7 kcal/mol, activation energy 42.0 ± 0.7 kcal/mol  (loss of hydrogen chloride)

---

C=CCC#CC(C)C
  CC(C)C1=CC=CC1   energy change -33.1 ± 0.3 kcal/mol, activation energy 68.7 ± 0.3 kcal/mol
  C#C.C=C=CC(C)C   energy change 40.2 ± 0.3 kcal/mol, activation energy 72.6 ± 0.4 kcal/mol  (loss of acetylene)
  CC(C)C1=CCC=C1   energy change -33.4 ± 0.3 kcal/mol, activation energy 76.0 ± 0.3 kcal/mol
  CC(C)/C=C1/C=CC1   energy change -4.2 ± 0.3 kcal/mol, activation energy 106.7 ± 0.6 kcal/mol

---

CC1NC(=O)N=C1N
  CC1NC(=O)NC1=N   energy change -2.4 ± 0.6 kcal/mol, activation energy 51.6 ± 0.6 kcal/mol  ([1,3] hydrogen shift)
  CC1N=C(O)N=C1N   energy change 10.4 ± 0.6 kcal/mol, activation energy 52.9 ± 0.6 kcal/mol  ([1,3] hydrogen shift)
  CC(=N)C(N)N=C=O   energy change 22.9 ± 0.6 kcal/mol, activation energy 53.6 ± 0.6 kcal/mol
  C=C/C(N)=N\C(=N)O   energy change 29.5 ± 0.6 kcal/mol, activation energy 86.5 ± 0.6 kcal/mol
  CC(N=C=O)C(=N)N   energy change 15.7 ± 0.6 kcal/mol, activation energy 89.0 ± 0.6 kcal/mol
  CCNC(=O)N=C=N   energy change 19.6 ± 0.6 kcal/mol, activation energy 96.2 ± 0.6 kcal/mol

---

CN[C@@]1(C)OC=C=N[C@@H]1O
  CNC(C)(C=O)OCC#N   energy change -46.5 ± 0.7 kcal/mol, activation energy 15.4 ± 0.7 kcal/mol
  C[C@@]12NC[C@@H](C=N[C@@H]1O)O2   energy change -57.1 ± 0.7 kcal/mol, activation energy 54.7 ± 1.0 kcal/mol

---

C=C(C)SC(N)F
  CC(C)=S.N=CF   energy change 10.7 ± 0.5 kcal/mol, activation energy 36.7 ± 0.5 kcal/mol
  C=C(C)SC=N.F   energy change 10.3 ± 0.5 kcal/mol, activation energy 38.5 ± 0.5 kcal/mol  (loss of hydrogen fluoride)
  C=C(C)S.N=CF   energy change 15.1 ± 0.5 kcal/mol, activation energy 51.4 ± 0.5 kcal/mol
  C=C(C)F.NC=S   energy change 7.2 ± 0.5 kcal/mol, activation energy 65.2 ± 0.5 kcal/mol

---

C/N=C1/COCO1
  C=O.CN1CC1=O   energy change 41.7 ± 0.5 kcal/mol, activation energy 63.9 ± 0.5 kcal/mol  (loss of formaldehyde)
  C/N=C/COC=O   energy change -5.8 ± 0.5 kcal/mol, activation energy 74.5 ± 0.5 kcal/mol
  CNC1=COCO1   energy change 14.0 ± 0.5 kcal/mol, activation energy 77.2 ± 0.5 kcal/mol  ([1,3] hydrogen shift)
  C=C(NC)OC=O   energy change -1.8 ± 0.5 kcal/mol, activation energy 87.6 ± 2.1 kcal/mol

---

C/C=C1/[C@@H](C)[C@@H](C)N1C
  C=N[C@H](C)[C@H](C)/C=C/C   energy change -4.7 ± 0.6 kcal/mol, activation energy 75.9 ± 2.1 kcal/mol

---

CC1(C)CC=C=C(CO)N1
  CC1(C)CC=CC2(CO2)N1   energy change -28.2 ± 0.7 kcal/mol, activation energy 13.4 ± 0.7 kcal/mol
  CC1(C)CC=C2C(CO)N21   energy change 9.4 ± 0.7 kcal/mol, activation energy 65.7 ± 2.1 kcal/mol
  C=O.CC1(C)CC=C=CN1   energy change 24.1 ± 0.7 kcal/mol, activation energy 99.1 ± 0.7 kcal/mol  (loss of formaldehyde)

---

CON.CP1=NC=[NH+]C=1[O-]
  CON.CP1=NC=NC=1O   energy change 10.5 ± 0.7 kcal/mol, activation energy 27.5 ± 0.7 kcal/mol  (hydrogen shift, carried by another molecule)
  CONC(=O)N/C=N\PC   energy change 0.3 ± 0.7 kcal/mol, activation energy 64.7 ± 0.7 kcal/mol